Isomers by computed energy, kcal/mol (gas phase, electronic energies; best shapes found; from a machine-learned potential, ±0.7 kcal/mol)

| isomer | energy |
|---|---|
| C/C(=C/C(=O)Cl)CC(F)=S | 0.0 |
| CC(F)(C#CCl)CC(=O)S | 31.8 |
| CC(=C=C(O)Cl)CC(F)=S | 36.5 |
| CC1=C=C(Cl)OC(F)(S)C1 | 50.8 |